[1,5] hydrogen shift, calculated (gas phase, electronic energies; closed-shell steps only)

reaction energy in kcal/mol
C=C1C=[N+]([BH-](C)C(C)(C)Cl)C1S | C[BH-]([N+]1=C(S)C(C)=C1)C(C)(C)Cl | 20.4 ± 0.9
C=C(CC)/C(=C\N)CC | CC/C(C)=C(/C=N)CC | -3.1 ± 0.6
C=C/C(=C/C)C(=C)OCC | C=CC(C=C)=C(C)OCC | 4.0 ± 0.4
CCC(=S)/C(=C\N)C(=O)O | CC/C(S)=C(/C=N)C(=O)O | 15.9 ± 0.7
CC/C=C1\C=C(O)C1 | CCCC1=CC(O)=C1 | 35.4 ± 0.3
CC(C=N)C1=CC(O)=C(N)C1 | C[C@H](C=N)[C@H]1C=C(N)C(O)=C1 | -1.6 ± 0.8
CC(=N)C(=C=N)SCC#CO | C/C(N)=C(/C#N)SCC#CO | -22.6 ± 0.8
C/[O+]=C(\C)CC(=O)O | C=C(CC(O)=[OH+])OC | 6.4 ± 0.3
CC1=CCC=C1CS | CC1=C(CS)CC=C1 | 0.4 ± 0.6
C=C(F)/C=C(/C)P(N)O | C=C(/C=C(/C)F)P(N)O | -2.9 ± 0.6
CC#CC(=S)/C(C)=C/C | C=C=C=C(S)/C(C)=C/C | 13.5 ± 0.6
O/C(Br)=C/C#CCF | O=C(Br)C=C=CCF | -17.8 ± 0.6
C/C(=C/N)C(=O)C(C)S | C/C(C=N)=C(/O)C(C)S | 9.0 ± 0.6
C/N=N/C1=C(CO)C1 | CN/N=C1C=C\1CO | 2.2 ± 0.6
CC/C=C1\C=C(O)C1 | C/C=C/C1=CC(O)C1 | 0.3 ± 0.3
C=C/C(C)=C(\S)C(C)=N | C/C=C(/C)C(=S)C(C)=N | 0.2 ± 0.6
C=C1N=C(O)C1F | CC1=NC(=O)C1F | -11.6 ± 0.5
CCC(C)/C(=N/P)C1=CNC1 | CCC(C)C(N=P)=C1CNC1 | 6.3 ± 0.8
C=NC1=CC(NC)C1=S | C=NC1=C(S)C(NC)=C1 | 28.9 ± 0.6